Isomers, calculated energies in kcal/mol (gas phase, electronic energies; best shapes found; ±0.2 kcal/mol)

| isomer | energy |
|---|---|
| CC(=O)[O-] | 0.0 |
| C=C([O-])O | 23.5 |
| [CH-]=C(O)O | 76.7 |